Computed reactant, transition state and product (gas phase, electronic energies; machine-learned potential, ±3 kJ/mol)

CC(=O)NC(=O)CC(=O)C=O → C/C(O)=N\C(=O)CC(=O)C=O

Reactant (Å):
O 0.81 1.20 1.30
C 0.25 0.82 0.30
C -0.99 1.54 -0.24
C -2.26 0.77 0.05
O -2.97 0.96 1.00
N 0.63 -0.26 -0.45
C 1.71 -1.15 -0.24
C 2.58 -0.94 0.96
O 1.87 -2.03 -1.05
C -2.66 -0.32 -0.94
O -1.98 -0.63 -1.88
H -1.05 2.49 0.27
H -0.89 1.68 -1.32
H 0.09 -0.48 -1.27
H 1.99 -0.97 1.87
H 3.05 0.03 0.92
H 3.32 -1.73 0.96
H -3.63 -0.79 -0.72

Transition state (Å), 205 kJ/mol above it:
O 1.09 1.86 0.95
C 0.23 1.13 0.51
C -1.24 1.57 0.41
C -2.03 0.33 0.16
O -2.78 -0.23 0.93
N 0.29 -0.12 -0.00
C 1.37 -0.92 -0.17
C 2.71 -0.66 0.45
O 1.18 -1.92 -0.87
C -2.17 -0.43 -1.15
O -1.40 -1.29 -1.61
H -1.59 2.04 1.33
H -1.34 2.27 -0.42
H -0.47 -1.26 -1.11
H 2.68 0.15 1.17
H 3.41 -0.39 -0.34
H 3.07 -1.58 0.91
H -3.15 -0.37 -1.63

Product (Å), at +69 kJ/mol:
O 0.99 1.95 0.45
C 0.14 1.14 0.14
C -1.34 1.44 0.25
C -2.18 0.20 0.08
O -2.78 -0.33 0.98
N 0.39 -0.11 -0.42
C 1.41 -0.80 -0.08
C 2.44 -0.50 0.95
O 1.63 -1.96 -0.69
C -2.23 -0.38 -1.35
O -2.67 -1.48 -1.58
H -1.54 1.90 1.22
H -1.58 2.17 -0.53
H 0.92 -2.08 -1.34
H 2.06 0.17 1.71
H 3.28 -0.01 0.47
H 2.79 -1.43 1.39
H -1.86 0.28 -2.15

Bond lengths, start to saddle to product (Å; atoms in order): N6–H14 1.01, 1.76, 2.23; O9–H14 2.37, 1.79, 0.97